Calculated relative energies of isomers, eV (gas phase, electronic energies; best shapes found; ±0.03 eV)

C=C(C=O)/N=C(O)/C=C/C  0.00
C=C(C=O)/N=C(O)\C=C\C  0.07
C/C=C/C1(O)CC(C=O)=N1  0.90
CC[C@@H]1O[C@@]12CC(C=O)=N2  1.49
CC[C@@H]1N2C(C=O)=C[C@]12O  2.21

O=COC/C(=C/F)CBr  0.00
O=C(CBr)CO/C=C/F  0.99
F[C@@H]1[C@H]2OC[C@]1(CBr)O2  1.21

C[C@@H]1[SiH2]C[Si@@H](C)[C@H]1P  0.00
CC[Si@H]1CC[SiH2][C@H]1P  0.14
C[C@@H]1[SiH2]CC[SiH2][C@H]1P  0.58
C=C[SiH2]CC[SiH2]CP  1.35
CC(C=P)[SiH2]CC[SiH3]  1.63
CC[SiH2]C(C)C(=[SiH2])P  2.38
CC[SiH2]C(P)C(C)=[SiH2]  2.40

C=CC1(NC)O/C1=C/C(C)C  0.00
C=CC(O)(C#CC(C)C)NC  0.01
CN[C@@]1(O)C(=C=C(C)C)[C@@H]1C  0.51